Computed reactions, easiest found (gas phase, no zero-point energy; reactants and products apart; machine-learned potential, ±0.03 eV)

# CC(=O)NCC(=N)CN
- C/C(O)=N\CC(=N)CN: barrier 2.10 eV, ΔE +0.66 eV
- CC(=O)NCC1(N)CN1: barrier 2.73 eV, ΔE +0.67 eV
- CC1(O)NC/C(=C\N)N1: barrier 2.90 eV, ΔE +0.72 eV
- CC(=O)NC/C(N)=C\N: barrier 2.96 eV, ΔE +0.13 eV
- C=C(O)NCC(=N)CN: barrier 3.13 eV, ΔE +1.12 eV
- CC1=NCC(N)(CN)O1: barrier 3.25 eV, ΔE +0.10 eV
- C.N=C(CN)CN=C=O: barrier 3.95 eV, ΔE +0.86 eV

---

# C/C=C(\Cl)NN.CC1=C(N)S1
- C/C=C(\Cl)[NH+](N)/C(C)=C(/N)[S-]: barrier 0.69 eV, ΔE -1.49 eV